Addition, calculated (gas phase, no zero-point energy; relative to separate molecules; closed-shell steps only; machine-learned potential)

reaction energy in kcal/mol
- C1NO[C@@H]2C[C@H]12.OC(=S)N=S → O/C(S)=N/S[C@@]12CNO[C@@H]1C2: -41.1 ± 2.1
- CCO/C=C/S.N/C=C(\F)PF → CCO[C@@H](C=S)[C@H](N)[C@@H](F)PF: -11.4 ± 0.8
- C=NOC(C)O.[PH2]#[N+]/C=C\[S-] → C=NOC(C)OS/C=C\NP: -10.3 ± 0.8
- CC/N=C(\N)S.c1cc[nH]c1 → CC/N=C(\N)SC1C=CCN1: +3.6 ± 0.8
- C=CC(F)(F)F.CC(S)=C(N)N → C=C(S)C(N)(N)CCC(F)(F)F: -19.7 ± 0.8
- C1C[C@@H]2S[C@@H]2N1.C=C1NSC1=O → C=C1NS[C@]1(O)N1CC[C@@H]2S[C@@H]21: +1.8 ± 0.8
- FC1=COCN1.O=C=CCCF → O=C[C@@H](CCF)[C@@H]1OCN=C1F: -41.4 ± 0.8
- C#C[C@@H]1C[C@H]1F.C=C(S)CBr → C=C(CBr)SC(=C)[C@@H]1C[C@H]1F: -36.4 ± 0.8
- NC1(O)CS1.NNC1=NC1 → NN[C@@]1(N[C@]2(O)CS2)CN1: -26.1 ± 0.7
- C=CO/N=C/S.NOC1=CCP1 → C=CON(C=S)C1CP[C-]1[OH+]N: +44.6 ± 0.8
- CCO/C=N/O.CC[C@@H]1S[C@H]1P → CCO[C@@H](NO)P[C@@H]1S[C@H]1CC: -7.8 ± 0.8
- NC1=NCS[C]1.NCNOC=O → NCNOC(O)NC1=NCS[C]1: -3.7 ± 0.8
- F[C@@H]1O[C@@]1(F)P.O=C1C=C1 → F[C@@H]1O[C@@]1(F)POC1C=C1: -17.5 ± 0.7
- BOC(=C)C.C1C[C@@H]2O[C@@H]2N1 → BO[C@H](C)CN1CC[C@@H]2O[C@@H]21: -18.3 ± 0.8
- CC(O)(S)CO.FC1=NCC=C1 → C[C@@](O)(S)[C@H](O)[C@@H]1C=C(F)NC1: -9.1 ± 0.8